[4+2] cycloaddition, calculated barrier and reaction energy (gas phase, electronic energies; relative to separate molecules; closed-shell steps only; ±0.03 eV)

(barrier, reaction energy; eV)
- C#COC(C)=O.Oc1ccccc1 → CC(=O)OC1=C[C@]2(O)C=C[C@H]1C=C2: 1.53, -0.58
- C#CC(C)=O.C=CN(C)C → CC1=C=CC(N(C)C)CO1: 1.74, 0.11
- COC#CO.Clc1cccnc1 → COC1=C(O)N2C=CC1C(Cl)=C2: 1.84, -0.51
- C#CC(N)=O.C=CC(=C)C → CC1=CCC(C(N)=O)=CC1: 0.88, -2.81
- C#CCC.c1c[nH]cn1 → CCC1=C[C@@H]2N=C[C@H]1N2: 1.38, -0.27
- C#CCl.c1ccncc1 → ClC1=C[C@@H]2C=C[C@H]1C=N2: 1.43, -0.90
- C#CC(C)=O.C=P → CC1=C=CPCO1: 0.64, -0.48
- C#Cc1ccc(OC)cc1.O=CO → COC1=C[C@@H]2C(=C=CO[C@@H]2O)C=C1: 2.45, 1.71
- C#COC.c1ccncc1 → COC1=C[C@@H]2C=C[C@H]1N=C2: 1.53, -1.03